Easiest reactions found, calculated (electronic energies, gas phase; reactants and products apart; machine-learned potential)

**C=C(OC)C(O)/C(F)=C/O**
- CO[C@@]1(C)[C@@H](O)[C@@]1(F)C=O: activation energy 225 ± 3 kJ/mol, energy change 8 ± 3 kJ/mol
- CO[C@@]1(C)[C@H](O)[C@]1(F)C=O: activation energy 247 ± 3 kJ/mol, energy change 9 ± 3 kJ/mol
- C=C(C=O)OC.O/C=C\F: activation energy 302 ± 3 kJ/mol, energy change 56 ± 3 kJ/mol
- C#CC(O)/C(F)=C/O.CO: activation energy 338 ± 3 kJ/mol, energy change 149 ± 3 kJ/mol  (loss of methanol)
- C=COC.O=C/C(F)=C/O: activation energy 360 ± 3 kJ/mol, energy change 46 ± 3 kJ/mol
- C#COC.O/C=C(/F)CO: activation energy 378 ± 3 kJ/mol, energy change 210 ± 3 kJ/mol
**O=C=C1SCSC1(O)C=S**
- O=C=C(SCS)C(=O)C=S: activation energy 144 ± 9 kJ/mol, energy change 0 ± 3 kJ/mol
- O=C=C(SC=S)/C(O)=C\S: activation energy 161 ± 3 kJ/mol, energy change 32 ± 3 kJ/mol
- O=C(C=S)C1=C(O)SCS1: activation energy 184 ± 3 kJ/mol, energy change -44 ± 3 kJ/mol  ([1,3] shift of a group)
- O=C/C(SC=S)=C(\O)C=S: activation energy 218 ± 3 kJ/mol, energy change -1 ± 3 kJ/mol
- O=C(C=S)SCSC#CO: activation energy 238 ± 3 kJ/mol, energy change 157 ± 3 kJ/mol
- O=C=CSCSC(=O)C=S: activation energy 274 ± 3 kJ/mol, energy change 18 ± 3 kJ/mol
**N=NOC1N=CN1N**
- N=NO/C=N/C=N/N: activation energy 50 ± 2 kJ/mol, energy change -78 ± 2 kJ/mol  (ring opening)
- N#N.NN1C=NC1O: activation energy 79 ± 2 kJ/mol, energy change -318 ± 2 kJ/mol  (loss of nitrogen)
- N=NO/C=N\C=N\N: activation energy 87 ± 3 kJ/mol, energy change -67 ± 2 kJ/mol  (ring opening)
**C1SN[C@@H]2O[C@H]12.O=C=C=NCF**
- O=C1O[C@@H]2CSN[C@@H]2/C1=N/CF: activation energy 40 ± 4 kJ/mol, energy change -379 ± 4 kJ/mol
- O=C(/C=N/CF)N1SC[C@H]2O[C@H]21: activation energy 65 ± 4 kJ/mol, energy change -267 ± 4 kJ/mol  (addition)
- O=C1/C(=N/CF)[C@@H]2NSC[C@H]1O2: activation energy 88 ± 4 kJ/mol, energy change -320 ± 4 kJ/mol
- [O-]C(=C=NCF)OC1CC=[S+]N1: activation energy 221 ± 4 kJ/mol, energy change -50 ± 9 kJ/mol